Calculated reactions, lowest barriers found (gas phase, electronic energies; products apart; closed-shell steps only; from a machine-learned potential)

{"reactant": "CCC(C(C)C)N1C[SiH2]C1=O", "reactions_kj_mol": [{"product": "C=NC(CC)C(C)C.O=C=[SiH2]", "barrier": 274, "reaction_energy": 213, "error": 9, "type": "retro-[2+2] cycloaddition"}, {"product": "C=[SiH2].CCC(N=C=O)C(C)C", "barrier": 275, "reaction_energy": 141, "error": 3, "type": "retro-[2+2] cycloaddition"}, {"product": "CCC(NC[SiH]=C=O)C(C)C", "barrier": 303, "reaction_energy": 126, "error": 3}, {"product": "CCC(/N=C/[SiH3])C(C)C.[C-]#[O+]", "barrier": 315, "reaction_energy": 86, "error": 3, "type": "loss of carbon monoxide"}, {"product": "CCC1N(C[SiH2]C=O)C1(C)C", "barrier": 429, "reaction_energy": 146, "error": 9}]}